Calculated reaction energies (gas phase, electronic energies; products apart; closed-shell steps only)

product, reaction energy (kcal/mol)

N=C(N)CC(F)(F)F
NC(N)=CC(F)(F)F	+6.0 ± 0.6
N.N#CCC(F)(F)F	+12.6 ± 0.6
[NH-]/C([NH3+])=C/C(F)(F)F	+42.7 ± 0.6
F.N=C(N)C=C(F)F	+29.7 ± 0.6
CC(F)(F)F.N=C=N	+18.3 ± 0.6

Cc1ccc(CC(=N)N)cc1
Cc1ccc(CC#N)cc1.N	+10.4 ± 0.8
CC1=C[C@H]2N=C(N)C[C@@H]2C=C1	+26.3 ± 0.8

N=C(N)COc1ccccc1
N.N#CCOc1ccccc1	+13.9 ± 0.8
N=C1CO[C@H]2C=CC=C[C@@H]2N1	+24.8 ± 0.8

CN(C)CC(=N)N
CN(C)C=C(N)N	+9.2 ± 0.5
CN(C)CC#N.N	+11.5 ± 0.5
CNC.N=C1CN1	+54.1 ± 0.5
CN(C)C.N=C=N	+25.0 ± 0.5
CN(C)C(=N)CN	+4.0 ± 0.5

N=C(N)CS
NC(=[NH2+])C[S-]	+13.7 ± 0.4
NC(N)=CS	+5.2 ± 0.3
N.N=C1CS1	+31.5 ± 0.3
N.N#CCS	+13.1 ± 0.4
[NH-]/C([NH3+])=C\S	+47.6 ± 0.4
[NH-]/C([NH3+])=C/S	+51.4 ± 0.4
N#CN.[CH2-][SH2+]	+84.0 ± 0.4
NC1(S)CN1	+28.1 ± 0.3
NC1=NC1.S	+46.7 ± 0.3
N/C=N/CS	+9.0 ± 0.3

N=C(N)CC1CC1
NC(N)=CC1CC1	+8.2 ± 0.5
N.N#CCC1CC1	+9.1 ± 0.5
CC/C=C/C(=N)N	-8.6 ± 0.5
C1=CC1.C=C(N)N	+60.1 ± 0.5
CC1CN=C(N)C1	-20.8 ± 0.5
[NH-]/C([NH3+])=C/C1CC1	+51.6 ± 0.5
CC1CC1.N=C=N	+22.6 ± 0.5
CC1CC1.N#CN	+19.2 ± 0.5